Computed reactions, easiest found (gas phase, electronic energies; machine-learned potential, ±0.5 kcal/mol)

reaction, barrier, reaction energy (kcal/mol)
N#C/C(=C\P)NS >> N=C=C(C=P)NS  46.6  25.9
N#C/C(=C\P)NS >> N#CC1(NS)CP1  47.3  -1.2
N#C/C(=C\P)NS >> P/C=C1\[C]NSN1  54.5  38.7
N#C/C(=C\P)NS >> N#C/C(CP)=N\S  59.5  -5.5